Computed reactions and their energies (gas phase, no zero-point energy; relative to separate molecules; closed-shell steps only)

reaction, reaction energy (kJ/mol)
FC1=CNNC1.NC1(F)NCO1 -> NC1(F)OCN1C1(F)CNNC1 | -120 ± 4
C=C(C)CC1SNCSS1 -> C=NSC(CC(=C)C)SS | +66 ± 3
C=C(C)CC1SNCSS1 -> C=C(C)C/C=[S+]/SCN[S-] | +208 ± 9
C=C(C)CC1SNCSS1 -> C=C(C)/C=C/SSCNS | +66 ± 3
C=C(C)CC1SNCSS1 -> C=C(C)CC(=S)SNCS | +47 ± 3